Calculated reactions, lowest barriers found (gas phase, no zero-point energy; products apart; ±1.8 kJ/mol)

Reactions of FOC1CC=N1
  C=C/N=C/OF   Ea = 110 kJ/mol, energy change -40 kJ/mol
  FC1N=CCO1   Ea = 121 kJ/mol, energy change -429 kJ/mol
  F.O=C1CC=N1   Ea = 160 kJ/mol, energy change -346 kJ/mol

Reactions of C/C=C(\C)C(=O)C(C)(O)OC
  C/C=C(\C)C(=O)C(C)=O.CO   Ea = 214 kJ/mol, energy change 62 kJ/mol